Calculated reactions (gas phase, electronic energies; relative to separate molecules; closed-shell steps only; from a machine-learned potential)

reaction, barrier (kcal/mol)
C#CC1[BH2-][OH+]1.PSC1=NCC1 -> PSC1(C=C=C2[BH2-][OH+]2)CCN1 | 35.5 ± 0.8
COC(F)C=N.ONC/C=C\Br -> CO[C@H](F)[C@H](N)[C@@H](Br)/C=C/NO | 38.5 ± 0.8
COC(F)C=N.ONC/C=C\Br -> CO[C@H](F)/C=N\[C@H](CBr)CNO | 48.0 ± 0.8
CC(Cl)/C(C#N)=C1/CN1 -> C/C=C(/C#N)C1=NC1.Cl | 32.0 ± 0.6
CC(Cl)/C(C#N)=C1/CN1 -> CC(Cl)C1=C=NCC1=N | 52.6 ± 0.7
CC(Cl)/C(C#N)=C1/CN1 -> C=CCl.N=C=C=C1CN1 | 81.4 ± 0.6
CC(Cl)/C(C#N)=C1/CN1 -> CC(Cl)C(=C=N)C1=NC1 | 94.3 ± 0.6
CC1=C[C@H](C)[C@](C)(OO)C1 -> C[C@H]1[C@H]2OO[C@]1(C)C[C@H]2C | 55.8 ± 0.5
CC1=C[C@H](C)[C@](C)(OO)C1 -> CC1=CC(C)C(C)=C1.OO | 58.9 ± 0.4
CO/N=C(\S)C(N)(O)B(N)O -> CO/N=C(\S)C(=O)B(N)O.N | 39.8 ± 0.8
CO/N=C(\S)C(N)(O)B(N)O -> CO/N=C(\S)C(=N)B(N)O.O | 51.0 ± 0.8
CO/N=C(\S)C(N)(O)B(N)O -> CS/C(=N\O)C(N)(O)B(N)O | 62.9 ± 0.8
C=C=CO[C@H](C)[C@@H](Cl)C(=N)S -> C=C=CO[C@H](C)[C@@H](Cl)C(N)=S | 30.6 ± 0.8
C=C=CO[C@H](C)[C@@H](Cl)C(=N)S -> C=C1CO[C@H](C)[C@@H](Cl)C(=S)N1 | 43.3 ± 0.8
C=C=CO[C@H](C)[C@@H](Cl)C(=N)S -> C=CC(Cl)C(=N)S.C=CC=O | 50.8 ± 0.8
C=C=CO[C@H](C)[C@@H](Cl)C(=N)S -> C=C=CO.C=CC(Cl)C(=N)S | 71.9 ± 0.8
C1CONCO1 -> [O-][NH+]1CCOC1 | 60.9 ± 2.0
C1CONCO1 -> NCOCC=O | 60.9 ± 2.0
C1CONCO1 -> C=NOCCO | 62.6 ± 0.4
C1CONCO1 -> NC1OCCO1 | 74.8 ± 0.4
C1CONCO1 -> C=COCNO | 82.2 ± 0.5
C1CONCO1 -> C=CONCO | 83.3 ± 0.4
C1CONCO1 -> CC1OCNO1 | 96.5 ± 0.4
CCCC(=O)Cl.NCO/C=C/S -> CCC[C@](O)(Cl)[C@H](C=S)OCN | 24.0 ± 0.8
CCCC(=O)Cl.NCO/C=C/S -> CC/C=C(/Cl)OC(CS)OCN | 38.2 ± 0.8
C=C/C(Cl)=C\C#N -> N#CC1CC=C1Cl | 47.2 ± 0.5
C=C/C(Cl)=C\C#N -> ClC1=CCN=C=C1 | 57.7 ± 0.5
C=C/C(Cl)=C\C#N -> C=C=C(Cl)C=C=N | 77.0 ± 0.5
C=C/C(Cl)=C\C#N -> C=C=C=CC#N.Cl | 90.8 ± 0.5
C=C(NC)N(C)S -> CN/C(C)=[N+](\C)[S-] | 28.7 ± 0.5
C=C(NC)N(C)S -> CNC1(C)SN1C | 35.5 ± 0.5
C=C(NC)N(C)S -> C/N=C(/C)N(C)S | 56.9 ± 0.5
C=C(NC)N(C)S -> CC/C(=N/S)NC | 70.8 ± 2.1
C/C(=C(O)/C(Cl)=N\F)C(O)F -> C/C(C=O)=C(O)/C(Cl)=N\F.F | 41.7 ± 0.8
C/C(=C(O)/C(Cl)=N\F)C(O)F -> CC(=C(\O)F)/C(O)=C(/Cl)NF | 53.4 ± 0.8
C/C(=C(O)/C(Cl)=N\F)C(O)F -> C/C(=C/O)C(=O)/C(Cl)=N\F.F | 58.6 ± 0.8
C/C(=C(O)/C(Cl)=N\F)C(O)F -> C/C=C(O)\C(Cl)=N/F.O=CF | 70.5 ± 0.9
C/C(=C(O)/C(Cl)=N\F)C(O)F -> C[C@]1([C@@H](O)/C(Cl)=N\F)O[C@@H]1F | 75.5 ± 0.8
C/C(=C(O)/C(Cl)=N\F)C(O)F -> C/C(=C/F)C(=O)/C(Cl)=N\F.O | 76.9 ± 0.8
C=C(C)C(N)(F)N(O)CC -> C=C(C)C(=N)N(O)CC.F | 34.0 ± 0.7
C=C(C)C(N)(F)N(O)CC -> C=C.C=C(C)C(N)(F)NO | 81.9 ± 0.7
C=C(C)C(N)(F)N(O)CC -> C[C@H]1C[C@@H](C)N(O)[C@]1(N)F | 110.5 ± 0.7